Calculated start, saddle point and product (gas phase, electronic energies; machine-learned potential, ±0.02 eV)

CSN(N)C(C)NN → C/C=N/N.CSNN

Start (Å)
C 0.219 2.641 0.179
S -1.110 1.782 -0.691
N -0.995 0.163 -0.158
N -1.371 -0.036 1.208
C 0.290 -0.531 -0.443
C 0.580 -0.478 -1.930
N 0.247 -1.909 -0.020
N 0.560 -2.073 1.362
H 1.201 2.306 -0.149
H 0.129 2.541 1.260
H 0.102 3.693 -0.076
H -0.833 0.586 1.811
H -2.338 0.255 1.274
H 1.105 -0.075 0.128
H 0.680 0.542 -2.292
H -0.229 -0.957 -2.481
H 1.501 -1.022 -2.117
H -0.669 -2.285 -0.240
H 0.924 -3.007 1.475
H -0.274 -1.959 1.926

Saddle point (Å), 2.29 eV above the start
C -0.851 2.963 -0.334
S -1.654 1.421 -0.844
N -0.770 0.216 -0.055
N -1.082 0.159 1.381
C 1.335 -1.237 -0.198
C 1.545 -0.646 -1.537
N 0.345 -2.029 0.045
N 0.134 -2.438 1.374
H 0.206 2.936 -0.595
H -0.964 3.137 0.736
H -1.336 3.780 -0.869
H -0.652 0.958 1.842
H -2.087 0.297 1.493
H 2.071 -1.147 0.589
H 1.926 0.366 -1.431
H 0.614 -0.612 -2.095
H 2.290 -1.238 -2.076
H -0.492 -1.790 -0.509
H -0.451 -3.263 1.337
H -0.411 -1.653 1.773

Product (Å), 0.08 eV from the start
C -1.524 2.520 -0.230
S -2.539 1.161 -0.851
N -1.911 -0.202 -0.068
N -2.079 -0.286 1.349
C 2.088 -1.207 -0.346
C 2.361 -0.779 -1.748
N 1.036 -0.824 0.260
N 0.877 -1.208 1.581
H -0.473 2.337 -0.440
H -1.669 2.691 0.836
H -1.846 3.412 -0.766
H -1.973 0.631 1.773
H -3.033 -0.577 1.513
H 2.814 -1.851 0.156
H 3.312 -0.249 -1.810
H 1.567 -0.123 -2.097
H 2.426 -1.641 -2.411
H -0.918 -0.310 -0.260
H 1.316 -2.097 1.788
H -0.114 -1.221 1.794

Bond lengths, start to saddle to product (Å; atoms in order): N3-C5 1.49, 2.56, 4.13; N7-H18 1.01, 1.03, 2.09; N3-H18 2.47, 2.08, 1.02


CC1(/C(N)=N/N)CO1 → CC(C=O)/C(N)=N/N

Start (Å)
C -1.057 1.727 0.213
C -0.161 0.617 0.669
C 0.065 -0.508 -0.289
N 0.238 -1.765 0.247
N 0.068 -0.249 -1.542
N 0.351 -1.386 -2.334
C 0.864 0.866 1.687
O -0.346 0.178 2.026
H -2.052 1.342 -0.003
H -0.662 2.171 -0.697
H -1.130 2.483 0.992
H 0.315 -1.787 1.249
H 0.872 -2.359 -0.264
H -0.297 -2.137 -2.100
H 0.173 -1.116 -3.290
H 1.758 0.254 1.709
H 0.953 1.862 2.100

Saddle point (Å), 2.01 eV above the start
C -0.350 1.998 0.055
C 0.005 0.635 0.508
C 0.019 -0.463 -0.375
N 0.158 -1.765 0.069
N -0.122 -0.182 -1.670
N -0.052 -1.245 -2.449
C 0.258 0.391 1.957
O -0.305 -0.753 2.382
H -1.387 2.189 0.343
H -0.260 2.124 -1.019
H 0.260 2.724 0.596
H 0.065 -1.746 1.113
H 0.981 -2.234 -0.287
H -0.249 -2.144 -2.012
H -0.347 -1.082 -3.394
H 1.375 0.464 2.052
H -0.101 1.285 2.506

Product (Å), -0.77 eV from the start
C 0.151 2.010 0.254
C 0.474 0.599 0.719
C 0.160 -0.450 -0.316
N 0.382 -1.765 0.055
N -0.331 -0.108 -1.447
N -0.540 -1.213 -2.308
C -0.299 0.266 1.977
O 0.183 -0.267 2.947
H -0.914 2.114 0.053
H 0.679 2.233 -0.669
H 0.441 2.731 1.016
H 0.969 -1.892 0.864
H 0.616 -2.369 -0.720
H -1.164 -1.882 -1.861
H -1.018 -0.852 -3.120
H 1.532 0.506 0.976
H -1.371 0.534 1.953

Changing bonds at start, saddle and product (Å; atoms numbered as listed): C2-O8 1.44, 2.35, 2.41; C7-H16 1.08, 1.12, 2.10; C2-H16 2.21, 2.07, 1.09


CC(=O)/N=C\B(O)O → C/C(O)=N/C1OB1O

Start (Å)
C -1.187 -1.931 0.522
C -0.757 -0.946 -0.528
O -1.549 -0.332 -1.216
N 0.626 -0.862 -0.724
C 1.284 0.221 -0.546
B 0.742 1.633 -0.024
O 1.558 2.430 0.718
O -0.488 2.092 -0.305
H -1.880 -2.641 0.075
H -0.342 -2.458 0.954
H -1.723 -1.387 1.296
H 2.347 0.137 -0.782
H 2.419 2.053 0.895
H -1.002 1.475 -0.843

Saddle point (Å), 1.27 eV above the start
C -1.123 -2.137 0.423
C -0.613 -0.873 -0.172
O -1.534 -0.039 -0.600
N 0.645 -0.650 -0.312
C 1.299 0.450 -0.604
B 0.897 1.876 -0.060
O 1.357 2.670 0.942
O -0.049 2.031 -0.948
H -1.828 -2.602 -0.263
H -0.303 -2.814 0.635
H -1.660 -1.904 1.341
H 1.965 0.365 -1.463
H 2.085 2.281 1.427
H -1.088 0.831 -0.855

Product (Å), 1.24 eV from the start
C -1.158 -2.161 0.370
C -0.632 -0.879 -0.172
O -1.606 -0.052 -0.584
N 0.617 -0.638 -0.218
C 1.201 0.526 -0.661
B 1.102 1.878 0.034
O 1.465 2.742 0.994
O 0.199 1.868 -0.943
H -1.827 -2.620 -0.355
H -0.339 -2.832 0.604
H -1.738 -1.960 1.271
H 1.797 0.410 -1.558
H 2.165 2.408 1.558
H -1.200 0.794 -0.849

Bond lengths, start to saddle to product (Å; atoms in order): O8-H14 0.97, 1.59, 1.77; O3-H14 1.92, 1.01, 0.98; C5-O8 2.59, 2.11, 1.70